Computed reactions and their energies (gas phase, electronic energies; products apart; ±0.6 kcal/mol)

product, reaction energy (kcal/mol)

CC1=NCN=C(N)O1
C=NC(N)=O.CC#N	+10.0  (retro-[4+2] cycloaddition)
C=NC(C)=O.N#CN	+29.9  (retro-[4+2] cycloaddition)
CC1=NCNC(=N)O1	+3.5  ([1,3] hydrogen shift)
C=C1NCN=C(N)O1	+14.3  ([1,3] hydrogen shift)